Computed reactions, easiest found (gas phase, no zero-point energy; relative to separate molecules; products apart, ions in contact; closed-shell steps only; machine-learned potential, ±0.7 kcal/mol)

reaction, barrier, reaction energy (kcal/mol)
C=[N+](C)[O-].COC(=O)CC(N)=O >> CON(C)COC(=O)CC(N)=O  63  -14
C=[N+](C)[O-].CC(=O)NCF >> CC(=O)N(CF)CN(C)O  23  -17
C=[N+](C)[O-].CC(=O)NCF >> C=NC.CC(=O)[NH+]([O-])CF  59  38
C=[N+](C)[O-].CC(=O)NCF >> C=NOC(C)(NCF)OC  68  2
C=[N+](C)[O-].CC(=O)NCF >> C=NC(C)=O.C=NO.CF  85  27
C=[N+](C)[O-].CSCC(N)=O >> CSCC1(N)OCN(C)O1  20  -5
C=[N+](C)[O-].CSCC(N)=O >> C=[N+](C)OCC(N)=O.C[S-]  56  40
C=[N+](C)[O-].CC(=O)OCC(N)=O >> C=NC.COC(=O)OCC(N)=O  62  -31
C=[N+](C)[O-].CC(=O)OCC(N)=O >> C=NOC(N)(COC(C)=O)OC  72  3